Computed reactions, easiest found (electronic energies, gas phase; relative to the pair in contact; products in contact; ±0.8 kcal/mol)

From COS(=O)(=O)COC(F)(F)F.[Cl-]

| product | barrier (kcal/mol) | reaction energy (kcal/mol) |
|---|---|---|
| COS(=O)[O-].FC(F)(F)OCCl | 27.6 | 4.9 |
| COS(=O)([O-])=COC(F)(F)F.Cl | 32.9 | 24.7 |